Computed reactant, transition state and product (electronic energies, gas phase; machine-learned potential, ±0.7 kcal/mol)

[N-]=[N+]=NC(=O)[C@H]1CCC[C@H]([N+](=O)[O-])C1 → N#N.O=C=N[C@H]1CCC[C@H]([N+](=O)[O-])C1 (loss of nitrogen)

Start (Å)
C 0.718 -0.778 -1.285
C -0.675 -0.173 -1.060
C -1.231 -0.558 0.309
C -0.250 -0.224 1.421
C 1.118 -0.850 1.192
C 1.670 -0.403 -0.157
C -0.653 1.326 -1.247
O -0.944 2.144 -0.410
N -0.244 1.674 -2.567
N -0.237 2.913 -2.739
N -0.206 4.009 -2.978
N -0.786 -0.739 2.729
O -0.792 0.031 3.676
O -1.154 -1.904 2.769
H 0.609 -1.864 -1.321
H 1.110 -0.457 -2.249
H -1.343 -0.556 -1.836
H -1.412 -1.633 0.321
H -2.179 -0.052 0.488
H -0.170 0.849 1.565
H 1.791 -0.568 2.002
H 1.010 -1.938 1.208
H 1.828 0.680 -0.147
H 2.645 -0.860 -0.324

Saddle point (Å), 27 kcal/mol above the start
C 0.992 -0.754 -1.214
C -0.444 -0.222 -1.147
C -1.146 -0.571 0.168
C -0.284 -0.234 1.376
C 1.087 -0.891 1.295
C 1.808 -0.426 0.033
C -0.410 1.346 -1.299
O 0.108 2.112 -0.506
N -1.058 1.442 -2.429
N -1.025 3.237 -2.675
N -1.157 4.244 -3.090
N -0.965 -0.733 2.621
O -1.018 0.028 3.574
O -1.393 -1.878 2.614
H 0.922 -1.839 -1.323
H 1.483 -0.373 -2.110
H -1.018 -0.659 -1.963
H -1.335 -1.645 0.173
H -2.109 -0.065 0.232
H -0.191 0.837 1.517
H 1.665 -0.640 2.184
H 0.951 -1.975 1.276
H 1.985 0.646 0.089
H 2.777 -0.919 -0.033

Product (Å), -55 kcal/mol from the start
C 0.905 -0.900 -1.297
C -0.510 -0.331 -1.216
C -1.220 -0.799 0.054
C -0.389 -0.479 1.285
C 0.996 -1.104 1.208
C 1.716 -0.603 -0.042
C 0.085 2.041 -0.810
O 0.589 3.019 -0.405
N -0.511 1.117 -1.296
N -1.006 4.436 -2.777
N -0.944 5.526 -2.884
N -1.089 -1.006 2.506
O -1.282 -0.229 3.426
O -1.399 -2.189 2.507
H 0.817 -1.981 -1.426
H 1.400 -0.504 -2.183
H -1.084 -0.677 -2.073
H -1.361 -1.878 -0.001
H -2.202 -0.330 0.122
H -0.325 0.593 1.461
H 1.563 -0.858 2.106
H 0.882 -2.188 1.167
H 1.902 0.470 0.046
H 2.694 -1.077 -0.113

Bond lengths, start to saddle to product (Å; atoms in order): C2–C7 1.51, 1.58, 2.48; N9–N10 1.25, 1.81, 3.67; C2–N9 2.42, 2.19, 1.45


C/C=C(/C)C#CC=C=C(C)O → C/C=C(C)\C=C1C=C/1C(C)=O

Start (Å)
C -1.181 -1.758 1.872
C -0.528 -2.816 1.046
C 0.176 -2.605 -0.080
C 0.805 -3.726 -0.859
C 0.362 -1.288 -0.601
C 0.537 -0.180 -1.062
C 0.738 1.121 -1.608
C 0.288 2.223 -1.040
C -0.160 3.310 -0.463
C 0.598 4.121 0.533
O -1.403 3.844 -0.716
H -0.801 -1.777 2.894
H -2.258 -1.924 1.929
H -1.006 -0.769 1.454
H -0.631 -3.841 1.383
H 0.400 -3.765 -1.870
H 0.619 -4.682 -0.372
H 1.881 -3.578 -0.944
H 1.292 1.182 -2.540
H 0.037 4.179 1.465
H 0.731 5.135 0.157
H 1.569 3.676 0.725
H -1.853 3.278 -1.349

Saddle point (Å), 42 kcal/mol above the start
C -1.739 -0.701 1.747
C -1.192 -1.867 0.991
C -0.373 -1.836 -0.072
C 0.131 -3.096 -0.721
C 0.089 -0.598 -0.676
C 1.064 -0.187 -1.390
C 1.692 0.861 -2.099
C 1.271 1.966 -1.483
C 0.481 2.317 -0.409
C 0.969 3.242 0.658
O -0.710 1.842 -0.336
H -1.392 -0.731 2.781
H -2.829 -0.745 1.779
H -1.449 0.253 1.318
H -1.465 -2.848 1.361
H -0.174 -3.135 -1.767
H -0.254 -3.976 -0.211
H 1.222 -3.125 -0.700
H 2.157 0.766 -3.067
H 0.684 2.844 1.631
H 0.498 4.219 0.544
H 2.048 3.368 0.604
H -0.516 0.527 -0.527

Product (Å), 2 kcal/mol from the start
C -2.945 -2.085 1.326
C -1.641 -2.552 0.763
C -0.629 -1.796 0.300
C 0.615 -2.455 -0.229
C -0.665 -0.339 0.277
C 0.338 0.419 -0.175
C 1.644 0.603 -0.746
C 0.948 1.695 -0.467
C 0.872 3.165 -0.490
C 2.115 3.886 -0.928
O -0.147 3.731 -0.158
H -3.058 -2.420 2.358
H -3.779 -2.507 0.763
H -3.050 -1.003 1.315
H -1.506 -3.628 0.730
H 0.784 -2.189 -1.275
H 0.535 -3.538 -0.160
H 1.497 -2.139 0.331
H 2.546 0.165 -1.138
H 2.896 3.746 -0.179
H 1.902 4.946 -1.036
H 2.484 3.476 -1.867
H -1.541 0.176 0.642

Changing bonds at start, saddle and product (Å; atoms numbered as listed): O11–H23 0.96, 1.34, 3.90; C5–H23 5.13, 1.29, 1.08; C6–C8 2.42, 2.17, 1.44


C=CC(S/C=C/F)C1CC1 → FC(C=S)C/C=C/C1CC1 ([3,3] sigmatropic shift)

Start (Å)
C -1.880 0.249 1.859
C -1.346 0.570 0.681
C 0.084 0.322 0.326
S 0.180 -0.985 -0.960
C -0.487 -2.321 -0.047
C 0.253 -3.401 0.168
C 0.757 1.591 -0.149
C 1.995 1.593 -0.998
C 0.683 2.058 -1.576
F -0.260 -4.483 0.772
H -1.282 -0.214 2.634
H -2.919 0.443 2.079
H -1.952 1.027 -0.094
H 0.618 -0.068 1.194
H -1.516 -2.277 0.287
H 1.287 -3.524 -0.118
H 0.700 2.373 0.597
H 2.746 2.337 -0.779
H 2.376 0.642 -1.336
H 0.549 3.114 -1.752
H 0.204 1.410 -2.295

Saddle point (Å), 28 kcal/mol above the start
C -1.016 -0.963 1.756
C -0.765 0.169 0.992
C 0.522 0.576 0.673
S 1.036 -1.233 -0.873
C -0.344 -2.148 -0.696
C -0.641 -2.690 0.540
C 0.767 1.851 -0.056
C 1.684 1.976 -1.238
C 0.195 2.110 -1.418
F -1.785 -3.396 0.683
H -0.263 -1.275 2.468
H -2.033 -1.243 1.991
H -1.578 0.603 0.419
H 1.327 0.223 1.307
H -1.143 -2.108 -1.431
H 0.135 -3.015 1.215
H 0.781 2.704 0.614
H 2.285 2.869 -1.303
H 2.143 1.079 -1.623
H -0.212 3.088 -1.625
H -0.304 1.283 -1.901

Product (Å), -5 kcal/mol from the start
C -0.263 -1.596 1.284
C -0.485 -0.197 0.802
C 0.430 0.770 0.883
S 2.258 -2.726 -0.799
C 0.699 -2.334 -0.916
C -0.313 -2.621 0.155
C 0.266 2.150 0.374
C 0.697 2.469 -1.038
C -0.761 2.480 -0.668
F -1.579 -2.590 -0.424
H 0.708 -1.689 1.772
H -1.033 -1.882 2.003
H -1.451 0.013 0.357
H 1.388 0.543 1.345
H 0.308 -1.806 -1.782
H -0.158 -3.625 0.549
H 0.473 2.928 1.098
H 1.186 3.414 -1.220
H 1.051 1.643 -1.635
H -1.258 3.435 -0.597
H -1.375 1.678 -1.047

Changing bonds at start, saddle and product (Å; atoms numbered as listed): C3–S4 1.84, 2.43, 4.29; C1–C6 4.55, 2.14, 1.53